Computed reactant, transition state and product (electronic energies, gas phase; machine-learned potential, ±0.03 eV)

CSSC(Cl)C(C)C → CSSC=C(C)C.Cl (loss of hydrogen chloride)

19
reactant, positions in Å
C 2.10 0.32 3.24
S 1.43 1.61 2.16
S 1.44 0.74 0.33
C -0.22 0.03 0.19
Cl -0.42 -1.34 1.34
C -0.48 -0.43 -1.25
C -1.88 -1.02 -1.38
C -0.33 0.74 -2.22
H 3.08 0.02 2.89
H 1.42 -0.52 3.29
H 2.19 0.78 4.22
H -0.94 0.78 0.50
H 0.25 -1.20 -1.49
H -2.02 -1.89 -0.74
H -2.06 -1.32 -2.41
H -2.63 -0.28 -1.11
H -0.59 0.40 -3.23
H -1.01 1.55 -1.95
H 0.68 1.14 -2.24

19
transition state, 1.86 eV above the reactant
C 2.01 0.23 2.94
S 0.95 1.64 2.52
S 0.91 1.46 0.48
C -0.42 0.50 0.20
Cl 0.39 -2.17 0.96
C -0.69 -0.13 -1.06
C -2.15 -0.42 -1.34
C 0.15 0.28 -2.25
H 3.03 0.42 2.61
H 1.61 -0.68 2.51
H 1.98 0.19 4.03
H -1.05 0.27 1.05
H -0.25 -1.12 -0.59
H -2.65 -0.79 -0.44
H -2.23 -1.19 -2.11
H -2.67 0.47 -1.69
H -0.02 -0.41 -3.07
H -0.13 1.28 -2.60
H 1.21 0.28 -2.02

19
product, 0.42 eV relative to the reactant
C 1.88 -0.05 2.81
S 1.03 1.53 2.63
S 0.91 1.75 0.61
C -0.55 0.85 0.22
Cl 0.69 -2.56 0.06
C -0.82 0.34 -1.00
C -2.13 -0.34 -1.27
C 0.13 0.43 -2.15
H 2.84 -0.02 2.29
H 1.27 -0.87 2.44
H 2.05 -0.18 3.88
H -1.27 0.77 1.03
H 0.21 -1.37 0.01
H -2.76 -0.37 -0.38
H -1.96 -1.36 -1.62
H -2.67 0.19 -2.06
H 0.18 -0.53 -2.67
H -0.21 1.17 -2.87
H 1.14 0.70 -1.83

Bond lengths, start to saddle to product (Å; atoms in order): C4-Cl5 1.80, 2.89, 3.63; C6-H13 1.09, 1.18, 2.23; Cl5-H13 2.91, 1.98, 1.29


CO[C@](C)(C=S)C[C@@H](S)CCl → C/C(=C/S)CC(S)CCl.C=O (loss of formaldehyde)

24
reactant, positions in Å
C -1.05 1.51 -1.75
O -0.02 0.53 -1.70
C -0.29 -0.59 -0.87
C 0.97 -1.45 -0.97
C -1.41 -1.39 -1.50
S -2.53 -2.27 -0.75
C -0.60 -0.19 0.57
C 0.49 0.69 1.20
S -0.35 2.04 2.09
C 1.36 -0.13 2.13
Cl 2.79 0.78 2.69
H -1.13 2.06 -0.81
H -2.02 1.06 -1.98
H -0.78 2.20 -2.54
H 0.88 -2.33 -0.35
H 1.12 -1.76 -2.01
H 1.84 -0.86 -0.67
H -1.37 -1.36 -2.59
H -0.75 -1.09 1.16
H -1.56 0.33 0.59
H 1.10 1.14 0.42
H 0.76 2.66 2.51
H 1.75 -1.01 1.61
H 0.81 -0.44 3.01

24
transition state, 1.76 eV above the reactant
C -1.27 1.55 -1.65
O -0.20 0.83 -1.65
C -0.27 -0.92 -0.72
C 1.13 -1.34 -1.07
C -1.31 -1.37 -1.52
S -2.87 -0.78 -1.34
C -0.51 -0.45 0.69
C 0.51 0.57 1.23
S -0.43 1.78 2.21
C 1.57 -0.13 2.06
Cl 2.89 0.98 2.52
H -1.48 2.16 -0.76
H -2.31 0.71 -1.55
H -1.57 1.97 -2.61
H 1.41 -2.20 -0.45
H 1.19 -1.63 -2.11
H 1.83 -0.54 -0.89
H -1.05 -1.85 -2.46
H -0.51 -1.34 1.33
H -1.52 -0.05 0.76
H 0.97 1.09 0.40
H 0.62 2.53 2.58
H 2.03 -0.93 1.50
H 1.15 -0.52 2.98

24
product, 0.25 eV relative to the reactant
C -0.78 2.45 -1.52
O 0.35 2.05 -1.70
C -0.29 -1.13 -0.64
C 1.04 -1.75 -0.93
C -1.19 -1.00 -1.62
S -2.77 -0.25 -1.42
C -0.57 -0.66 0.76
C 0.43 0.41 1.25
S -0.51 1.59 2.27
C 1.55 -0.24 2.04
Cl 2.85 0.93 2.44
H -1.21 2.53 -0.51
H -3.14 -0.36 -2.70
H -1.42 2.76 -2.36
H 1.25 -2.58 -0.24
H 1.08 -2.14 -1.94
H 1.84 -1.02 -0.82
H -0.97 -1.35 -2.62
H -0.53 -1.51 1.45
H -1.58 -0.27 0.83
H 0.84 0.95 0.39
H 0.53 2.37 2.60
H 2.03 -1.03 1.47
H 1.18 -0.63 2.98

Bond lengths, start to saddle to product (Å; atoms in order): C1-H13 1.09, 1.34, 3.86; O2-C3 1.42, 1.98, 3.42; S6-H13 3.58, 1.61, 1.33